Calculated reaction energies (gas phase, electronic energies; reactants and products apart; closed-shell steps only)

{
 "reactant": "C=CCCOS(=O)(=O)OC.[N-]=[N+]=N",
 "reactions_kcal_mol": [
  {
   "product": "COS(=O)(=O)OCCC1CNN=N1",
   "reaction_energy": -25,
   "error": 1,
   "type": "[3+2] cycloaddition"
  },
  {
   "product": "COS(=O)(=O)OCCC1CN=NN1",
   "reaction_energy": -25,
   "error": 1,
   "type": "[3+2] cycloaddition"
  },
  {
   "product": "COS(=O)(=O)OCCC(C)N=[N+]=[N-]",
   "reaction_energy": -22,
   "error": 1,
   "type": "addition"
  },
  {
   "product": "COS(=O)(=O)OCCC1CN1.N#N",
   "reaction_energy": -55,
   "error": 1
  },
  {
   "product": "C=CCCOS1(=O)(OC)NN=NO1",
   "reaction_energy": 61,
   "error": 1,
   "type": "[3+2] cycloaddition"
  }
 ]
}

* * *

{
 "reactant": "CC/C=C(/F)C(C)CC",
 "reactions_kcal_mol": [
  {
   "product": "C/C=C(\\F)CCC.C=C",
   "reaction_energy": 25,
   "error": 1,
   "type": "loss of ethylene"
  },
  {
   "product": "C.C=C/C(F)=C(\\C)CC",
   "reaction_energy": 18,
   "error": 1,
   "type": "loss of methane"
  }
 ]
}

* * *

{
 "reactant": "O=C1CC[C@@H](S)[C@@H]1F",
 "reactions_kcal_mol": [
  {
   "product": "O/C(=C/F)CCC=S",
   "reaction_energy": 27,
   "error": 1
  },
  {
   "product": "O[C@@]12CC[C@@H](S1)[C@@H]2F",
   "reaction_energy": 8,
   "error": 1
  },
  {
   "product": "F.O=C1C=C(S)CC1",
   "reaction_energy": 0,
   "error": 1,
   "type": "loss of hydrogen fluoride"
  },
  {
   "product": "O=C1CC=CC1F.S",
   "reaction_energy": 21,
   "error": 1,
   "type": "loss of hydrogen sulfide"
  },
  {
   "product": "O=C1CCC(CF)S1",
   "reaction_energy": -13,
   "error": 1
  },
  {
   "product": "OC1=CC[C@@H](S)[C@@H]1F",
   "reaction_energy": 7,
   "error": 1,
   "type": "[1,3] hydrogen shift"
  }
 ]
}

* * *

{
 "reactant": "C=C1C=NC1=O.FC1=C2CN2C=C1",
 "reactions_kcal_mol": [
  {
   "product": "C=C1C([O-])=N[C@@H]1[C@@]12C[N+]1=CC=C2F",
   "reaction_energy": 2,
   "error": 2,
   "type": "addition"
  },
  {
   "product": "[O-]C1=NC=C1CC1C=C(F)C2=[N+]1C2",
   "reaction_energy": 17,
   "error": 2,
   "type": "addition"
  },
  {
   "product": "C=C1C(O)=NC1C1=CN2CC2=C1F",
   "reaction_energy": -22,
   "error": 1,
   "type": "addition"
  }
 ]
}